Computed reactions, easiest found (gas phase, no zero-point energy; ±3 kJ/mol)

# C=C(/C=C(/N)N=C=O)SC

| product | reaction energy (kJ/mol) | barrier (kJ/mol) |
|---|---|---|
| CSC1=CC(N)=NC(=O)C1 | -87 | 48 |
| C=C=C/C(N)=N\C(=O)SC | 38 | 132 |
| CS[C@]12C[C@H]1C(N)=NC2=O | -42 | 189 |
| C=C1CC(N)=NC(=O)CS1 | -47 | 241 |
| C=C(CC(=N)N=C=O)SC | -13 | 269 |